Easiest reactions found, calculated (gas phase, electronic energies; relative to separate molecules; closed-shell steps only; ±2 kJ/mol)

Reactant: N/C=C\CCl.NO
Product: NOC(N)CCCl
Reaction energy: -72 kJ/mol
Barrier: 178 kJ/mol

Reactant: N/C=C\CCl.NO
Product: NC(CCCl)NO
Reaction energy: -83 kJ/mol
Barrier: 209 kJ/mol